Computed reactions and their energies (gas phase, no zero-point energy; reactants and products apart; closed-shell steps only)

Start: C#CC(Br)(CC)CCC
* Br.C#C/C(=C/CC)CC, ΔE 17 ± 1 kcal/mol  (loss of hydrogen bromide)
* C=C=C(Br)CC.C=CC, ΔE 24 ± 1 kcal/mol  (loss of propene)
* C=C.C=C=C(Br)CCC, ΔE 26 ± 1 kcal/mol  (loss of ethylene)
* C#CC(C)(CBr)CCC, ΔE -1 ± 1 kcal/mol
* CC[C@@]12C[C@@H](C)C[C-]1[Br+]2, ΔE 31 ± 1 kcal/mol
* C=C1CCCC1(Br)CC, ΔE -32 ± 1 kcal/mol
Start: [BH3-]/[O+]=C(\F)CCN
* [BH3-]OC1(F)CC[NH2+]1, ΔE 11 ± 1 kcal/mol  (ring closure (ring of 4))
* BOC(F)CCN, ΔE -34 ± 1 kcal/mol  ([1,3] hydrogen shift)
* B.F.NCC=C=O, ΔE 44 ± 1 kcal/mol
Start: CC1C=CPN1.O=C1C=C[C]S1
* CC1C=CP[NH+]1/C([O-])=C\C=C=S, ΔE -20 ± 2 kcal/mol
Start: C/C=C(/C=C/S)CO
* C[C@@H]1C(CO)=C[C@H]1S, ΔE 9 ± 1 kcal/mol  (ring closure (ring of 4))
* C/C=C(\CO)CC=S, ΔE 4 ± 1 kcal/mol  ([1,3] hydrogen shift)
* C=CC(=C)/C=C/S.O, ΔE 12 ± 1 kcal/mol  (loss of water)
* CCC1(/C=C/S)CO1, ΔE 12 ± 1 kcal/mol
* C=C/C(=C\CS)CO, ΔE 2 ± 1 kcal/mol  ([1,5] hydrogen shift)
* C/C=C1\COC(S)C1, ΔE -8 ± 1 kcal/mol
* C/C=C/C=C/S.C=O, ΔE 18 ± 1 kcal/mol  (loss of formaldehyde)
Start: N[C@@H]1C[C@@H]2NCCP12
* C=CNCC/P=C\N, ΔE 14 ± 1 kcal/mol
* C1=PCCN1.C=CN, ΔE 17 ± 1 kcal/mol  (retro-[2+2] cycloaddition)
* NCCP1C=CC1N, ΔE 15 ± 1 kcal/mol
* CC1NCCP1C=N, ΔE -1 ± 1 kcal/mol
Start: CC(F)(CBr)C(=O)CBr
* C=C(C)F.O=C(Br)CBr, ΔE 20 ± 1 kcal/mol
* C=C(CBr)C(=O)CBr.F, ΔE 15 ± 1 kcal/mol  (loss of hydrogen fluoride)
* C/C(=C\Br)C(=O)CBr.F, ΔE 13 ± 1 kcal/mol  (loss of hydrogen fluoride)
* CC(F)(Br)CC(=O)CBr, ΔE -1 ± 1 kcal/mol
* CC(F)(CBr)/C(O)=C\Br, ΔE 13 ± 1 kcal/mol  ([1,3] hydrogen shift)
* CCC(F)(Br)C(=O)CBr, ΔE 3 ± 1 kcal/mol